Lowest calculated barriers found (electronic energies, gas phase; reactants and products apart)

{"reactant": "CNC/C(=C\\O)OCOC", "reactions_kcal_mol": [{"product": "C=C(C=O)OCOC.CN", "barrier": 28, "reaction_energy": 9, "error": 1, "type": "loss of methylamine"}, {"product": "C=C(CO)OCOC.C=N", "barrier": 63, "reaction_energy": 17, "error": 1}, {"product": "C=NC.COCO/C=C/O", "barrier": 94, "reaction_energy": 26, "error": 1}]}

* * *

{"reactant": "CC(OC=O)C1=CC1", "reactions_kcal_mol": [{"product": "C/C=C1\\CC1OC=O", "barrier": 42, "reaction_energy": -12, "error": 1, "type": "[3,3] sigmatropic shift"}, {"product": "CC=C1CC1.O=C=O", "barrier": 48, "reaction_energy": -33, "error": 1, "type": "loss of carbon dioxide"}, {"product": "C=CC1=CC1.O=CO", "barrier": 50, "reaction_energy": 13, "error": 1, "type": "loss of formic acid"}, {"product": "C[C@@H]1OCO[C@@H]2C=C12", "barrier": 63, "reaction_energy": 21, "error": 1}, {"product": "CC(O)C1=CC1.[C-]#[O+]", "barrier": 72, "reaction_energy": 12, "error": 1, "type": "loss of carbon monoxide"}]}

* * *

{"reactant": "C/C=C/C(N)=N\\C(C)C", "reactions_kcal_mol": [{"product": "C/C=C/C(=N)NC(C)C", "barrier": 44, "reaction_energy": -2, "error": 1, "type": "[1,3] hydrogen shift"}, {"product": "C/C=C/C(=N)N.C=CC", "barrier": 68, "reaction_energy": 19, "error": 1, "type": "loss of propene"}, {"product": "C/C=N\\C(N)=C/C(C)C", "barrier": 88, "reaction_energy": 8, "error": 1, "type": "[1,5] shift of a group"}, {"product": "C=CC=C=NC(C)C.N", "barrier": 89, "reaction_energy": 32, "error": 1, "type": "loss of ammonia"}, {"product": "C=C/C=C(\\N)NC(C)C", "barrier": 89, "reaction_energy": 7, "error": 1, "type": "[1,5] hydrogen shift"}, {"product": "CC[C@@H]1C[C@@H](C)N=C1N", "barrier": 96, "reaction_energy": -18, "error": 1}]}

* * *

{"reactant": "C=C=C(F)F.O=C1C2CN12", "reactions_kcal_mol": [{"product": "O=C=C1CN1CC=C(F)F", "barrier": 25, "reaction_energy": -33, "error": 1}, {"product": "C=C(C(F)F)N1CC1=C=O", "barrier": 41, "reaction_energy": -39, "error": 1}]}

* * *

{"reactant": "C/C=C1\\C=C(O)CN1C", "reactions_kcal_mol": [{"product": "C=[N+]1CC(O)=C[C-]1CC", "barrier": 51, "reaction_energy": 30, "error": 1, "type": "[1,4] hydrogen shift"}, {"product": "C/C=C1\\CC(=O)CN1C", "barrier": 66, "reaction_energy": -8, "error": 1, "type": "[1,3] hydrogen shift"}, {"product": "CCc1cc(O)cn1C", "barrier": 71, "reaction_energy": -14, "error": 1, "type": "[1,5] hydrogen shift"}, {"product": "C/C=C(\\C=C=O)N(C)C", "barrier": 88, "reaction_energy": 15, "error": 1}, {"product": "CC=C=CC1(O)CN1C", "barrier": 90, "reaction_energy": 43, "error": 2, "type": "[1,3] shift of a group"}]}

* * *

{"reactant": "CC(C)(C)C(F)(Cl)CP", "reactions_kcal_mol": [{"product": "CC(C)(C)/C(F)=C/P.Cl", "barrier": 48, "reaction_energy": 17, "error": 1, "type": "loss of hydrogen chloride"}, {"product": "CC(C)(C)/C(F)=C\\P.Cl", "barrier": 50, "reaction_energy": 21, "error": 1, "type": "loss of hydrogen chloride"}, {"product": "CC(C)(C)C(F)(P)CCl", "barrier": 59, "reaction_energy": 7, "error": 1}, {"product": "CC(C)(C)/C(Cl)=C/P.F", "barrier": 60, "reaction_energy": 13, "error": 1, "type": "loss of hydrogen fluoride"}, {"product": "C=C(F)C(C)(C)C.PCl", "barrier": 61, "reaction_energy": 11, "error": 1}, {"product": "CC(C)(Cl)C(C)(F)CP", "barrier": 66, "reaction_energy": -1, "error": 1}, {"product": "CC(C)(C)C(P)(Cl)CF", "barrier": 77, "reaction_energy": 8, "error": 1}]}

* * *

{"reactant": "C=N/C(=N\\O)NO", "reactions_kcal_mol": [{"product": "C/N=C(\\N=O)NO", "barrier": 40, "reaction_energy": 12, "error": 2, "type": "[1,5] hydrogen shift"}, {"product": "ONC1=NOCN1", "barrier": 52, "reaction_energy": -10, "error": 1}, {"product": "C=N/C(N[O-])=[NH+]/O", "barrier": 57, "reaction_energy": 10, "error": 1, "type": "[1,2] hydrogen shift"}]}

* * *

{"reactant": "CC=C=C(C)[SiH2]/N=C/O", "reactions_kcal_mol": [{"product": "CC=C=C(C)[SiH2]NC=O", "barrier": 34, "reaction_energy": -12, "error": 1, "type": "[1,3] hydrogen shift"}, {"product": "CC#C[C@@H](C)[C@H](O)N=[SiH2]", "barrier": 41, "reaction_energy": 39, "error": 1, "type": "[3,3] sigmatropic shift"}]}